Loss of ethanol, calculated reaction energy and barrier (gas phase, electronic energies; products apart; closed-shell steps only; ±0.7 kcal/mol)

(reaction energy, barrier; kcal/mol)
- CCOC(=O)OCCN → CCO.O=C1NCCO1: 8, 80
- OCCC(O)(F)CF → CCO.O=C(F)CF: 11, 90
- CCOC(O)(CC)SCN → CCC(=O)SCN.CCO: 3, 80
- C=CNC(C)OCC → C=C/N=C\C.CCO: 19, 58
- CCOC(=O)OCS → CCO.O=C1OCS1: 24, 57
- C/C=C(/OCC)SC(C)C → CC#CSC(C)C.CCO: 30, 82
- CCO[C@](C)(C[SiH3])C[C@H](C)Cl → C=C(C[SiH3])CC(C)Cl.CCO: 17, 65
- C=C[C@](Cl)(CC)[C@@H](C)OCC → C=CC(Cl)(C=C)CC.CCO: 19, 71
- C=C[C@H](C)[C@@](C)(C#N)OCC → C=C/C(C)=C(\C)C#N.CCO: 9, 73